Computed activation energies (gas phase, electronic energies; from a machine-learned potential, ±0.6 kcal/mol)

# N=C1C#CC(=O)[SiH2]O1

| product | barrier (kcal/mol) | kind |
|---|---|---|
| N=C=C=C1O[SiH2]C1=O | 53 | [1,3] shift of a group |
| N=C(C#CC=O)[O+]=[SiH-] | 57 |  |